Loss of ethane, calculated barrier and reaction energy (electronic energies, gas phase; products apart; closed-shell steps only)

barrier, reaction energy in kJ/mol
CCCC1=C(C)N1 → C=C1N=C1C.CC: 284 ± 9, -2 ± 2
CCC1(C)C=NCC1 → CC.CC1=CN=CC1: 310 ± 2, 77 ± 2
CCCNNC[SiH3] → C=NNC[SiH3].CC: 361 ± 9, 52 ± 2
CC[C@@](O)(F)[C@@H](C)C=O → CC.CC(C=O)C(=O)F: 371 ± 3, 41 ± 3
CCC(O)(F)C#CS → CC.O=C(F)C#CS: 374 ± 2, 31 ± 2
CC[C@@H](O)[C@](C)(CC)SC → CC.CCC(C)(C=O)SC: 378 ± 3, 60 ± 3
CC[C@](C)(Cl)[C@](O)(F)CC → CC.CCC(C)(Cl)C(=O)F: 384 ± 3, 42 ± 3
CCC(O)(N=C=O)C(=S)Cl → CC.O=C=NC(=O)C(=S)Cl: 393 ± 3, 56 ± 3
CCC(O)ON(C)C(C)(O)O → CC.CN(OC=O)C(C)(O)O: 410 ± 3, 47 ± 3
CCC(O)C(=O)O → CC.O=CC(=O)O: 414 ± 1, 92 ± 1